Computed reactions, easiest found (electronic energies, gas phase; from a machine-learned potential, ±9 kJ/mol)

# ON1C/C1=C\S
  C=C(C=[SH+])[N-]O   Ea = 96 kJ/mol, ΔE 62 kJ/mol  (ring opening)